Computed barriers and reaction energies (gas phase, electronic energies; products apart; closed-shell steps only)

Br[C:3]1([OH:4])C[C:2]1=C=[NH:1]>>Br[C:3](C[C:2]#C[NH2:1])=[O:4]
broken C2-C3, O4-H5; formed N1-H5
barrier 1.20 ± 0.02 eV, ΔE -1.10 ± 0.02 eV

N=C=C1C[C:1]1([OH:2])[Br:3]>>N=C=C1C[C:1]1=[O:2].[BrH:3]
broken C1-Br3, O2-H4; formed Br3-H4
barrier 1.40 ± 0.03 eV, ΔE 0.64 ± 0.02 eV

Br[C:3]1([OH:4])C(=C=[NH:1])[CH2:2]1>>Br[C:3](C([C][NH2:1])=[CH2:2])=[O:4]
broken C2-C3, O4-H5; formed N1-H5
barrier 1.72 ± 0.02 eV, ΔE -0.59 ± 0.02 eV

N=C=[C:1]1C[C:2]1(Br)[OH:3]>>N=C=[CH:1]C[C:2](Br)=[O:3]
broken C1-C2, O3-H4; formed C1-H4
barrier 1.79 ± 0.02 eV, ΔE -1.62 ± 0.02 eV

N=C=[C:1]1[CH2:2][C:3]1(O)[Br:4]>>N=C=[C:1]=[C:3](O)[CH2:2][Br:4]
broken C1-C2, C3-Br4; formed C2-Br4
barrier 1.98 ± 0.09 eV, ΔE -0.58 ± 0.02 eV

CC=C=[C:1](C)[C:2]#[N:3]>>CC=C=[C:1](C)[N+:3]#[C-:2]
broken C1-C2; formed C1-N3
barrier 2.51 ± 0.02 eV, ΔE 1.01 ± 0.02 eV

CC(C#N)=[C:2]=C[CH3:1]>>C/C(C#N)=[CH:2]/C=[CH2:1]
broken C1-H3; formed C2-H3
barrier 3.00 ± 0.02 eV, ΔE -0.68 ± 0.02 eV

C[C:2](=C=C[CH3:1])[C:3]#N>>C[C:2]#CC=[CH2:1].N#[CH:3]
broken C1-H4, C2-C3; formed C3-H4
barrier 3.11 ± 0.02 eV, ΔE 1.23 ± 0.02 eV

CC(=C=[CH:1]C)C#[N:2]>>CC(=C=[NH:2])C#[C:1]C
broken C1-H3; formed N2-H3
barrier 3.44 ± 0.02 eV, ΔE 1.03 ± 0.02 eV

S=[C:4]=[CH:3]C[CH:2]=[CH2:1]>>S=[C:4]1[CH2:1][C@H:2]2C[C@H:3]21
formed C1-C4, C2-C3
barrier 1.20 ± 0.02 eV, ΔE 0.16 ± 0.02 eV

C(=[CH:3][CH2:2]C=[CH2:1])=[S:4]>>C(#[CH:3])[S:4][CH2:1]C=[CH2:2]
broken C2-C3; formed C1-S4
barrier 1.53 ± 0.02 eV, ΔE 0.65 ± 0.02 eV

S=[C:3]=[CH:2]CC=[CH2:1]>>S=[C:3]1[CH:1]=CC[CH2:2]1
broken C1-H4; formed C1-C3, C2-H4
barrier 2.09 ± 0.02 eV, ΔE -1.28 ± 0.02 eV

C=CC[CH:1]=C=[S:2]>>C=CC[C:1]#C[SH:2]
broken C1-H3; formed S2-H3
barrier 2.49 ± 0.02 eV, ΔE 0.52 ± 0.02 eV

C=[CH:1][CH2:2][CH:3]=C=[S:4]>>C(#[CH:3])[SH:4].C=[C:1]=[CH2:2]
broken C1-H5, C2-C3; formed S4-H5
barrier 3.08 ± 0.02 eV, ΔE 2.18 ± 0.02 eV

CCN[PH:1]C=[C:2]=CCON>>CCN/[P:1]=C/[CH:2]=C/CON
broken P1-H3; formed C2-H3
barrier 1.57 ± 0.03 eV, ΔE -0.87 ± 0.03 eV

CCN[PH:1]C=[C:2]=[CH:3]CON>>CCN[P:1]1=C[C:2]=1[CH2:3]CON
broken P1-H4; formed P1-C2, C3-H4
barrier 2.00 ± 0.03 eV, ΔE -0.21 ± 0.03 eV

CCNPC=[C:1]=CCO[NH2:2]>>CC[NH+]=[PH]=C/[CH:1]=C/CO[NH-:2]
broken N2-H3; formed C1-H3
barrier 2.21 ± 0.09 eV, ΔE 1.14 ± 0.09 eV

CCNP[CH:1]=[C:2]=CCO[NH2:3]>>CCNP[CH2:1][C:2]1=CCO[NH:3]1
broken N3-H4; formed C1-H4, C2-N3
barrier 3.56 ± 0.03 eV, ΔE -1.18 ± 0.03 eV